Calculated reaction energies (gas phase, no zero-point energy; reactants and products apart; from a machine-learned potential, ±0.7 kcal/mol)

{"reactant": "C[C@@H]1N2C[C@@](C)(O)[C@]1(C)O2", "reactions_kcal_mol": [{"product": "C/C=N/CC(C)(O)C(C)=O", "reaction_energy": -47.2}]}

{"reactant": "C=C(C)/C=C(\\CC=N)SNC", "reactions_kcal_mol": [{"product": "CNS/C(C=C(C)C)=C/C=N", "reaction_energy": -5.5, "type": "[1,5] hydrogen shift"}, {"product": "C=C(C)/C=C(\\C=C/N)SNC", "reaction_energy": -2.3, "type": "[1,3] hydrogen shift"}, {"product": "C.C=C=C/C(=C\\C=N)SNC", "reaction_energy": 30.5, "type": "loss of methane"}]}

{"reactant": "C#CC(CC)(CN[SiH3])[SiH2]C", "reactions_kcal_mol": [{"product": "C=C=C(CC)[SiH2]C.C=N[SiH3]", "reaction_energy": 20.5}, {"product": "CCC1=C([SiH2]C)C[SiH2]NC1", "reaction_energy": -39.4}, {"product": "C=C1N([SiH3])CC1(CC)[SiH2]C", "reaction_energy": -12.2}, {"product": "CCC1=C([SiH2]C)CN([SiH3])C1", "reaction_energy": -27.1}]}

{"reactant": "C=C=S.N=C1CC(Cl)C1", "reactions_kcal_mol": [{"product": "C=C([S-])[NH+]=C1CC(Cl)C1", "reaction_energy": -4.7, "type": "addition"}, {"product": "C=C(S)Cl.N=C1C=CC1", "reaction_energy": 6.4}, {"product": "S=CCNC1=CC(Cl)C1", "reaction_energy": -15.8, "type": "addition"}]}

{"reactant": "CC(=O)C12C=C(Cl)N1C2", "reactions_kcal_mol": [{"product": "CC(=O)C1=CC(Cl)=NC1", "reaction_energy": -56.0, "type": "ring opening"}, {"product": "CC(=O)C1=CN=C(Cl)C1", "reaction_energy": -55.8}, {"product": "CC(=O)C1=CC(Cl)N=C1", "reaction_energy": -50.1}]}

{"reactant": "CN1NC[SiH2]1.OC/N=N/C=S", "reactions_kcal_mol": [{"product": "CN1NC[SiH]1S/C=N/NCO", "reaction_energy": -53.0, "type": "addition"}]}